Isomers by computed energy, kJ/mol (gas phase, no zero-point energy; best shapes found; ±2 kJ/mol)

isomer,energy
CC1CC[SiH2]N1,0
CCC(=N)C[SiH3],114
CC(=N)CC[SiH3],116
C/C(N)=C\C[SiH3],132
C[C@@]1(N)C[C@@H]1[SiH3],166

isomer,energy
[S-]C/[NH+]=C1\NCCO1,0
OCCNC1=NCS1,6
C1COC2(N1)NCS2,15
[S-]C/[NH+]=C1/NCCO1,64

isomer,energy
O=CC1=NCCC1,0
C=CC1=NCOC1,59
C=N/C=C/CC=O,97
C=CC(C=O)N=C,116
C=C/C(=C\O)N=C,119
C=C/C(=C\[O-])[NH+]=C,152
C=CC1(N=C)CO1,177

isomer,energy
C/N=C1/C(C)=CCC(C)=C1C,0
C=NC1=C(C)C(C)CC=C1C,16
C/N=C1/[C@]2(C)CC=C(C)[C@]12C,98